Calculated reaction path (gas phase, no zero-point energy; ±0.8 kcal/mol)

S=C1C(Br)=NN2CN12 → [S-]C1=NCN=[N+]=C1Br (ring opening)

Start (Å)
S -1.579 -1.609 -1.397
C -0.679 -0.809 -0.319
C 0.682 -1.119 0.162
Br 1.671 -2.567 -0.430
N 1.163 -0.225 0.945
N 0.138 0.692 1.242
N -1.044 0.366 0.366
C -0.176 1.511 0.093
H -0.618 2.473 0.299
H 0.500 1.434 -0.752

Saddle point (Å), 18 kcal/mol above the start
S -1.742 -1.895 -1.185
C -0.716 -0.714 -0.456
C 0.629 -1.047 0.037
Br 1.587 -2.511 -0.588
N 1.088 -0.342 1.041
N 0.516 0.770 1.372
N -1.129 0.491 -0.324
C -0.139 1.416 0.245
H -0.637 2.310 0.598
H 0.598 1.668 -0.529

Product (Å), +17 kcal/mol from the start
S -1.661 -1.922 -1.251
C -0.644 -0.700 -0.545
C 0.641 -1.053 0.006
Br 1.458 -2.654 -0.461
N 1.174 -0.344 1.012
N 0.704 0.827 1.274
N -1.074 0.507 -0.443
C -0.195 1.405 0.284
H -0.786 2.163 0.788
H 0.439 1.917 -0.455

Bond lengths, start to saddle to product (Å; atoms in order): N6–N7 1.51, 2.38, 2.49


C/C([O-])=C\C(=O)CP(C)C → [CH2-]P(C)CC(=O)CC(C)=O ([1,5] hydrogen shift)

Start (Å)
C -1.199 -0.260 -1.305
C 0.231 0.111 -0.913
O 1.045 -0.840 -0.812
C 0.461 1.479 -0.678
C 1.686 2.076 -0.263
O 1.807 3.299 -0.064
C 2.900 1.190 -0.054
P -2.216 -1.038 0.031
C -1.804 0.034 1.466
C -1.192 -2.500 0.470
H -1.159 -0.994 -2.114
H -1.761 0.607 -1.659
H -0.366 2.166 -0.817
H 2.693 0.430 0.700
H 3.131 0.638 -0.964
H 3.736 1.820 0.247
H -0.727 0.143 1.591
H -2.233 1.025 1.321
H -2.243 -0.403 2.364
H -1.603 -2.954 1.373
H -1.244 -3.232 -0.337
H -0.149 -2.220 0.612

Saddle point (Å), 38 kcal/mol above the start
C -1.177 -0.292 -1.566
C 0.207 0.072 -1.198
O 1.140 -0.739 -1.253
C 0.265 1.383 -0.509
C 1.540 1.935 -0.012
O 1.786 3.134 -0.060
C 2.513 0.988 0.645
P -2.142 -0.877 0.033
C -1.601 0.165 1.337
C -1.133 -2.403 0.287
H -1.213 -1.133 -2.256
H -1.746 0.553 -1.949
H -0.319 2.149 -1.016
H 1.986 0.323 1.330
H 2.954 0.349 -0.117
H 3.273 1.564 1.168
H -0.460 1.086 0.445
H -2.389 0.737 1.819
H -0.887 -0.266 2.038
H -1.536 -2.941 1.146
H -1.183 -3.049 -0.590
H -0.085 -2.160 0.469

Product (Å), +35 kcal/mol from the start
C -1.238 -0.208 -1.586
C 0.126 0.200 -1.301
O 1.126 -0.491 -1.509
C 0.215 1.514 -0.537
C 1.587 1.874 -0.047
O 2.159 2.885 -0.412
C 2.209 0.937 0.952
P -2.060 -1.081 0.072
C -1.766 -0.215 1.511
C -0.788 -2.420 0.120
H -1.303 -0.970 -2.359
H -1.912 0.624 -1.767
H -0.176 2.325 -1.152
H 1.512 0.755 1.772
H 2.382 -0.017 0.454
H 3.142 1.356 1.324
H -0.468 1.374 0.326
H -2.555 0.405 1.915
H -0.799 -0.173 2.007
H -1.102 -3.152 0.864
H -0.700 -2.907 -0.852
H 0.198 -2.037 0.393

Changing bonds at start, saddle and product (Å; atoms numbered as listed): C9–H17 1.09, 1.72, 2.37; C4–H17 2.89, 1.23, 1.11


N#CCCC(Cl)c1ccncc1 → Cl.N#CC/C=C/c1ccncc1 (loss of hydrogen chloride)

Start (Å)
C 1.176 -0.995 -0.122
C -0.332 -0.840 -0.187
Cl -1.108 -2.021 0.937
C 1.636 -2.364 -0.620
C 3.089 -2.494 -0.525
N 4.238 -2.562 -0.436
C -0.841 0.538 0.142
C -2.121 0.911 -0.260
C -2.584 2.180 0.051
N -1.868 3.088 0.722
C -0.644 2.722 1.103
C -0.089 1.472 0.842
H 1.519 -0.853 0.902
H 1.626 -0.212 -0.735
H -0.695 -1.125 -1.173
H 1.175 -3.154 -0.029
H 1.343 -2.516 -1.660
H -2.753 0.219 -0.800
H -3.576 2.489 -0.251
H -0.071 3.464 1.643
H 0.912 1.257 1.185

Saddle point (Å), 57 kcal/mol above the start
C 1.165 -1.009 -0.157
C -0.202 -0.676 -0.271
Cl -0.434 -2.000 2.048
C 1.638 -2.255 -0.890
C 3.044 -2.535 -0.601
N 4.163 -2.721 -0.383
C -0.778 0.604 0.059
C -2.104 0.859 -0.301
C -2.636 2.114 -0.040
N -1.956 3.089 0.567
C -0.695 2.828 0.934
C -0.059 1.620 0.697
H 0.916 -1.380 0.983
H 1.869 -0.187 -0.100
H -0.889 -1.427 -0.643
H 1.036 -3.108 -0.574
H 1.533 -2.146 -1.970
H -2.703 0.094 -0.774
H -3.655 2.347 -0.322
H -0.173 3.629 1.439
H 0.957 1.469 1.029

Product (Å), +11 kcal/mol from the start
C 1.098 -0.632 -0.545
C -0.199 -0.374 -0.362
Cl 0.372 -4.733 1.750
C 1.618 -2.019 -0.795
C 2.527 -2.455 0.267
N 3.210 -2.815 1.128
C -0.783 0.952 -0.131
C -2.164 1.115 -0.206
C -2.718 2.372 0.006
N -1.999 3.459 0.290
C -0.675 3.296 0.370
C -0.027 2.086 0.174
H 1.535 -4.214 1.889
H 1.833 0.163 -0.525
H -0.904 -1.197 -0.399
H 0.798 -2.735 -0.841
H 2.160 -2.068 -1.741
H -2.805 0.273 -0.431
H -3.789 2.511 -0.053
H -0.102 4.183 0.609
H 1.048 2.037 0.276

Changing bonds at start, saddle and product (Å; atoms numbered as listed): C1–H13 1.09, 1.22, 4.35; C2–Cl3 1.81, 2.68, 4.88; Cl3–H13 2.88, 1.83, 1.28